Calculated reaction energies (electronic energies, gas phase; relative to separate molecules; machine-learned potential, ±1 kcal/mol)

C=CC(=C)C.N#Cc1ccc(F)cc1

| product | reaction energy (kcal/mol) | kind |
|---|---|---|
| CC1=CC[C@@H]2C(C#N)=CC=C(F)[C@@H]2C1 | -12.6 | [4+2] cycloaddition |
| C=C[C@@]1(C)C[C@H]2C=C(F)[C@@H]1C=C2C#N | 6.0 | [4+2] cycloaddition |
| C=C(C)[C@@H]1C[C@@H]2C=C(C#N)[C@H]1C=C2F | 4.9 | [4+2] cycloaddition |
| C=C[C@@]1(C)C[C@@H]2C=C(F)C=CC2=C=N1 | 45.0 | [4+2] cycloaddition |